Lowest calculated barriers found (electronic energies, gas phase; relative to separate molecules; products apart, ions in contact; closed-shell steps only)

{"reactant": "C=C(N)NCCl.NN[C@H]1[C@@H]2O[C@H]12", "reactions_kcal_mol": [{"product": "C[C@](N)(NCCl)N(N)[C@@H]1[C@H]2O[C@H]21", "barrier": 41.4, "reaction_energy": -17.6, "error": 0.8, "type": "addition"}, {"product": "C[C@](N)(NCCl)NN[C@H]1[C@@H]2O[C@H]12", "barrier": 49.5, "reaction_energy": -18.7, "error": 0.9, "type": "addition"}]}


{"reactant": "CS[C@](C)(P)[C@@H](C)N(C)C[SiH3]", "reactions_kcal_mol": [{"product": "CSC(C)(P)C(C)[NH+](C)C[SiH2-]", "barrier": 50.8, "reaction_energy": 40.0, "error": 0.8, "type": "[1,3] hydrogen shift"}, {"product": "CC(=P)C(C)N(C)C[SiH3].CS", "barrier": 51.1, "reaction_energy": 17.9, "error": 0.8, "type": "loss of methanethiol"}, {"product": "C=CC(C)(P)SC.CNC[SiH3]", "barrier": 71.0, "reaction_energy": 16.2, "error": 0.8}, {"product": "C[SiH2]N(C)[C@H](C)[C@@](C)(P)SC", "barrier": 75.3, "reaction_energy": -31.4, "error": 0.8}, {"product": "C=C(P)SC.CCN(C)C[SiH3]", "barrier": 100.8, "reaction_energy": 20.7, "error": 0.8}]}


{"reactant": "NC[C@H]1CCC(=O)[C@H](F)O1", "reactions_kcal_mol": [{"product": "N/C=C\\CCC(=O)C(O)F", "barrier": 69.9, "reaction_energy": 3.5, "error": 0.7}, {"product": "NC[C@H]1CC=C(O)[C@H](F)O1", "barrier": 70.5, "reaction_energy": 6.6, "error": 0.7, "type": "[1,3] hydrogen shift"}, {"product": "N/C=C/CCC(=O)C(O)F", "barrier": 75.2, "reaction_energy": 5.5, "error": 0.7}, {"product": "NCC(=O)CC/C(O)=C/F", "barrier": 76.5, "reaction_energy": 11.8, "error": 0.7}, {"product": "C=C[C@H](CN)O[C@@H](F)C=O", "barrier": 82.2, "reaction_energy": 28.9, "error": 0.7}, {"product": "NCC1CCC([O-])=C(F)[OH+]1", "barrier": 86.4, "reaction_energy": 70.6, "error": 0.7, "type": "[1,2] hydrogen shift"}]}


{"reactant": "C=C=C1C=C(CS)C1C", "reactions_kcal_mol": [{"product": "C=C/C(=C\\C#CC)CS", "barrier": 50.5, "reaction_energy": -12.0, "error": 0.6}, {"product": "C=C=C1C[C@]2(CS2)[C@H]1C", "barrier": 55.8, "reaction_energy": -3.4, "error": 0.6}, {"product": "C=CC1=C/C(=C\\S)C1C", "barrier": 72.5, "reaction_energy": -16.4, "error": 0.6, "type": "[1,5] hydrogen shift"}, {"product": "C=CC1=C/C(=C/S)C1C", "barrier": 74.1, "reaction_energy": -16.5, "error": 0.7, "type": "[1,5] hydrogen shift"}, {"product": "C=CC1=C(C)C(CS)=C1", "barrier": 78.0, "reaction_energy": 13.8, "error": 0.6, "type": "[1,3] hydrogen shift"}, {"product": "C=C(C)C1=CC(CS)=C1", "barrier": 92.0, "reaction_energy": 15.8, "error": 2.1, "type": "[1,3] shift of a group"}]}


{"reactant": "O=NC#CF.OC1NC=C1P", "reactions_kcal_mol": [{"product": "[O-]N=C=C(F)[C@]1(P)C=[NH+][C@H]1O", "barrier": 12.9, "reaction_energy": -22.5, "error": 0.8, "type": "addition"}, {"product": "OC1=[NH+]C=C1P.[O-]N=C=CF", "barrier": 30.4, "reaction_energy": -2.0, "error": 2.2, "type": "hydrogen transfer between molecules"}]}


{"reactant": "CC(S)C#CC(=S)Br", "reactions_kcal_mol": [{"product": "CC1SC1=C=C(S)Br", "barrier": 34.9, "reaction_energy": 7.0, "error": 0.6}, {"product": "Br.CC(S)=C=C=C=S", "barrier": 41.4, "reaction_energy": 19.7, "error": 0.6, "type": "loss of hydrogen bromide"}, {"product": "CC(S)C(Br)=C=C=S", "barrier": 42.0, "reaction_energy": -3.7, "error": 0.6, "type": "[1,3] shift of a group"}, {"product": "CC=C=C=C(Br)SS", "barrier": 51.2, "reaction_energy": 4.7, "error": 0.6, "type": "[1,5] shift of a group"}, {"product": "CC(S)=C=C=C(S)Br", "barrier": 51.9, "reaction_energy": 7.7, "error": 0.6, "type": "[1,5] hydrogen shift"}, {"product": "CC=C=C(S)C(=S)Br", "barrier": 56.3, "reaction_energy": -5.2, "error": 0.6, "type": "[1,3] shift of a group"}]}


{"reactant": "CC1(F)C=CNS1", "reactions_kcal_mol": [{"product": "C/C(F)=C\\C=[NH+]/[S-]", "barrier": 29.6, "reaction_energy": 13.7, "error": 0.6, "type": "ring opening"}, {"product": "C/C(F)=C/C=[NH+]\\[S-]", "barrier": 32.0, "reaction_energy": 11.6, "error": 0.5, "type": "ring opening"}, {"product": "CC1=C=CNS1.F", "barrier": 37.4, "reaction_energy": 41.1, "error": 0.5, "type": "loss of hydrogen fluoride"}]}


{"reactant": "OP1=C(F)C=1C(=S)Cl", "reactions_kcal_mol": [{"product": "[OH+]=PC(F)=C=C([S-])Cl", "barrier": 28.1, "reaction_energy": 26.2, "error": 2.1, "type": "ring opening"}, {"product": "O=P/C(=C/F)C(=S)Cl", "barrier": 36.6, "reaction_energy": -17.3, "error": 0.6}, {"product": "OP(Cl)C(F)=C=C=S", "barrier": 41.5, "reaction_energy": -19.0, "error": 0.6}]}